Calculated reactions (gas phase, electronic energies; products apart; ±2 kJ/mol)

C=C(O)[C:1](C#N)([CH3:2])[Br:3] → C=C(O)[C:1](C#N)=[CH2:2].[BrH:3] (loss of hydrogen bromide): broken C1–Br3, C2–H4; formed Br3–H4; barrier 203 kJ/mol, reaction energy +53 kJ/mol

C=[C:1]([OH:2])[C:3](C)(Br)C#[N:4] → C=[C:1]=[O:2].C[C:3](Br)=C=[NH:4] (loss of ketene): broken C1–C3, O2–H5; formed N4–H5; barrier 241 kJ/mol, reaction energy +171 kJ/mol

CC(Br)(C#N)C(=[CH2:1])[OH:2] → CC(Br)(C#N)C([CH3:1])=[O:2] ([1,3] hydrogen shift): broken O2–H3; formed C1–H3; barrier 264 kJ/mol, reaction energy -48 kJ/mol

CC(Br)(C#N)[C:2](=[CH2:1])[OH:3] → CC(Br)(C#N)[C:2]#[CH:1].[OH2:3] (loss of water): broken C1–H4, C2–O3; formed O3–H4; barrier 346 kJ/mol, reaction energy +144 kJ/mol

C=[C:1]([OH:2])[C:3](C)(Br)C#N → C=[C:1]=[O:2].C[CH:3](Br)C#N (loss of ketene): broken C1–C3, O2–H4; formed C3–H4; barrier 389 kJ/mol, reaction energy +63 kJ/mol

CO[C@@H](N)[C@@:1](/C(Cl)=N/O)([OH:2])[F:3] → COC(N)[C:1](/C(Cl)=N/O)=[O:2].[FH:3] (loss of hydrogen fluoride): broken C1–F3, O2–H4; formed F3–H4; barrier 190 kJ/mol, reaction energy +33 kJ/mol

CO[C@H]([C@@](O)(F)/[C:2](=N/O)[Cl:3])[NH2:1] → CO[C@@H]1[C@@](O)(F)/[C:2](=N/O)[NH:1]1.[ClH:3] (loss of hydrogen chloride): broken N1–H4, C2–Cl3; formed N1–C2, Cl3–H4; barrier 196 kJ/mol, reaction energy +78 kJ/mol